CC(=O)OC(=O)CB(O)O with 12 partners: lowest computed barriers found (gas phase, no zero-point energy; reactants and products apart; closed-shell steps only; machine-learned potential, ±4 kJ/mol)

formic acid: CC(=O)OC(O)(CB(O)O)OC=O, barrier 67 kJ/mol, ΔE -28 kJ/mol
formonitrile oxide: CC(=O)OC(=O)C[B-]1(O)ON=C[OH+]1, barrier 68 kJ/mol, ΔE -72 kJ/mol
hydrogen fluoride: CC(O)(F)OC(=O)CB(O)O, barrier 114 kJ/mol, ΔE -44 kJ/mol
phosphaethene: CPO/C(=C\B(O)O)OC(C)=O, barrier 114 kJ/mol, ΔE -71 kJ/mol
hydrogen cyanide: C=C(O/C=N\B(O)O)OC(C)=O, barrier 117 kJ/mol, ΔE -2 kJ/mol
hydroxylamine: CC(=O)OC(O)(CB(O)O)NO, barrier 131 kJ/mol, ΔE -35 kJ/mol
hydrazine: CC(=O)OC(O)(CB(O)O)NN, barrier 145 kJ/mol, ΔE -51 kJ/mol
ammonia: CC(=O)OC(N)(O)CB(O)O, barrier 156 kJ/mol, ΔE -47 kJ/mol
vinyl alcohol: C=COC(C)(O)OC(=O)CB(O)O, barrier 162 kJ/mol, ΔE -37 kJ/mol
1,3-butadiene: C=CC(C)O/C(=C\B(O)O)OC(C)=O, barrier 191 kJ/mol, ΔE 0 kJ/mol
N,N-dimethylvinylamine: C=C(OCCN(C)C)OC(=O)CB(O)O, barrier 228 kJ/mol, ΔE 35 kJ/mol
phosphine: CC(=O)OP.O=CCB(O)O, barrier 251 kJ/mol, ΔE -12 kJ/mol